Loss of ethylene, calculated (electronic energies, gas phase; products apart; closed-shell steps only; machine-learned potential, ±0.6 kcal/mol)

barrier, reaction energy in kcal/mol
C=CC(N)CN(C#CC)CC | C=C.C=CC(N)CN=C=CC | 52 | 12
C=N/C(C)=C/SCC | C=C.C=NC(C)C=S | 53 | 30
CCC(=C=C(C)C)C(Br)CC | C=C.CC/C(C=C(C)C)=C\Br | 57 | 19
C/C=C(\S)C(F)(P)CC | C=C.CC/C(S)=C(/F)P | 59 | 26
CCC(OC)/C(C)=C\S | C=C.CO/C=C(\C)CS | 62 | 28
CCC1(N)OCCC=C1C | C=C.CC1=C(N)OCCC1 | 63 | 26
CCC=C=C(N)OC | C#CC(N)OC.C=C | 63 | 32
CCC(F)/C(Cl)=C\F | C=C.F/C=C(/Cl)CF | 65 | 30
CCC1CNC(C)=C1C | C=C.CC1=CCNC1C | 67 | 32
CCCC1=C(O)OCC1C | C=C.C=C1[C@@H](C)CO[C@@H]1O | 68 | 31
CCN1CC[C@@H](C)[C@@H]1O | C=C.C[C@@H]1CCN[C@H]1O | 75 | 22
CC/N=C(\F)N=C=S | C=C.N=C(F)N=C=S | 75 | 21